Computed reactant, transition state and product (gas phase, electronic energies; ±0.6 kcal/mol)

N#COC1(Cl)OCO1 → O=C=NC1(Cl)OCO1 ([1,3] shift of a group)

10
reactant, positions in Å
N 0.98 -2.08 -2.47
C 0.46 -1.18 -1.97
O -0.11 -0.13 -1.46
C -0.44 -0.21 -0.08
Cl -1.48 -1.60 0.19
O -0.97 1.00 0.31
C 0.15 1.11 1.20
O 0.66 -0.15 0.76
H 0.80 1.94 0.94
H -0.15 1.10 2.24

10
transition state, 36.6 kcal/mol above the reactant
N 0.84 -1.57 -2.22
C 0.83 -0.44 -1.90
O 0.75 0.73 -1.48
C -0.77 -0.63 0.42
Cl -1.43 -1.96 -0.22
O -1.27 0.56 0.50
C 0.03 0.92 1.09
O 0.37 -0.51 1.03
H 0.63 1.45 0.35
H -0.07 1.26 2.11

10
product, -25.9 kcal/mol relative to the reactant
N 0.15 -0.61 -1.52
C 0.45 0.41 -2.12
O 0.76 1.29 -2.80
C -0.27 -0.70 -0.18
Cl -1.27 -2.16 -0.02
O -0.91 0.44 0.33
C 0.04 0.40 1.40
O 0.76 -0.66 0.77
H 0.62 1.31 1.49
H -0.41 0.08 2.34

Bond lengths, start to saddle to product (Å; atoms in order): O3–C4 1.42, 2.78, 3.45; N1–C4 3.36, 3.23, 1.41


Cc1ccc(CC(=O)Cl)cc1.[CH2-]C#N → CC#N.Cc1ccc(/C=C(\[O-])Cl)cc1 (hydrogen transfer between molecules)

25
reactant, positions in Å
C -0.31 -1.10 1.61
C -1.65 -1.73 1.70
O -2.59 -1.65 0.98
Cl -1.76 -2.85 3.15
C -0.27 0.06 0.67
C -0.51 1.35 1.13
C -0.47 2.44 0.26
C -0.19 2.26 -1.09
C -0.16 3.42 -2.04
C 0.06 0.96 -1.54
C 0.03 -0.13 -0.68
H 0.40 -1.92 1.27
H 0.01 -0.84 2.62
H -0.73 1.52 2.18
H -0.66 3.44 0.64
H -1.05 3.43 -2.68
H -0.13 4.37 -1.51
H 0.71 3.38 -2.70
H 0.30 0.79 -2.59
H 0.25 -1.12 -1.06
C 1.80 -3.28 0.47
C 1.56 -3.20 -0.90
N 1.29 -3.03 -2.04
H 1.45 -4.20 0.94
H 2.80 -2.98 0.78

25
transition state, 0.8 kcal/mol above the reactant
C -0.33 -1.16 1.57
C -1.59 -1.89 1.57
O -2.45 -1.99 0.77
Cl -1.71 -2.95 3.10
C -0.31 0.02 0.66
C -0.41 1.32 1.15
C -0.36 2.42 0.29
C -0.21 2.25 -1.08
C -0.18 3.43 -2.01
C -0.09 0.95 -1.57
C -0.14 -0.15 -0.72
H 0.50 -1.98 1.15
H -0.02 -0.93 2.59
H -0.54 1.48 2.21
H -0.45 3.42 0.70
H -1.06 3.45 -2.65
H -0.14 4.37 -1.46
H 0.69 3.39 -2.67
H 0.05 0.79 -2.63
H -0.01 -1.14 -1.13
C 1.69 -3.02 0.57
C 1.67 -3.07 -0.84
N 1.58 -3.04 -2.01
H 1.40 -3.96 1.03
H 2.64 -2.65 0.96

25
product, -33.8 kcal/mol relative to the reactant
C -0.63 -1.03 1.93
C -1.03 -2.31 1.62
O -1.43 -2.89 0.63
Cl -0.84 -3.44 3.18
C -0.63 0.04 0.96
C -0.19 1.32 1.35
C -0.14 2.39 0.46
C -0.52 2.24 -0.87
C -0.43 3.37 -1.85
C -0.97 0.97 -1.27
C -1.02 -0.10 -0.38
H 1.59 -1.42 -0.16
H -0.31 -0.83 2.93
H 0.12 1.48 2.38
H 0.21 3.35 0.81
H -1.29 3.38 -2.53
H -0.40 4.33 -1.34
H 0.46 3.30 -2.47
H -1.28 0.82 -2.29
H -1.38 -1.06 -0.72
C 1.68 -2.50 -0.14
C 2.58 -2.96 -1.19
N 3.30 -3.32 -2.03
H 0.69 -2.93 -0.27
H 2.06 -2.81 0.83

Bond lengths, start to saddle to product (Å; atoms in order): C1–H12 1.13, 1.24, 3.08; H12–C21 2.11, 1.69, 1.09


CC(C)OC(=O)C(C)[SiH3] → C/C=C(\O[SiH3])OC(C)C ([1,3] shift of a group)

23
reactant, positions in Å
C -0.20 1.76 -2.19
C -1.02 0.75 -1.41
C -2.42 1.24 -1.12
O -0.41 0.52 -0.12
C 0.62 -0.34 -0.09
O 1.07 -0.89 -1.06
C 1.11 -0.54 1.32
C 2.52 -1.13 1.34
Si -0.10 -1.64 2.26
H -0.13 2.69 -1.63
H 0.80 1.38 -2.37
H -0.67 1.96 -3.15
H -1.04 -0.20 -1.94
H -2.98 0.50 -0.54
H -2.39 2.17 -0.55
H -2.95 1.42 -2.05
H 1.09 0.43 1.82
H 2.86 -1.28 2.37
H 3.23 -0.48 0.84
H 2.54 -2.09 0.83
H 0.44 -1.86 3.61
H -0.21 -2.94 1.56
H -1.43 -1.01 2.35

23
transition state, 35.3 kcal/mol above the reactant
C 0.05 0.78 -2.52
C -0.96 0.75 -1.39
C -1.99 1.86 -1.48
O -0.26 0.98 -0.12
C 0.30 -0.05 0.46
O 0.34 -1.20 -0.12
C 0.70 -0.06 1.81
C 2.15 -0.40 2.12
Si 0.01 -2.13 1.46
H 0.56 1.74 -2.54
H 0.78 -0.02 -2.40
H -0.46 0.64 -3.47
H -1.43 -0.22 -1.33
H -2.68 1.82 -0.64
H -1.50 2.83 -1.49
H -2.56 1.75 -2.41
H 0.29 0.73 2.42
H 2.22 -0.85 3.11
H 2.78 0.49 2.11
H 2.57 -1.12 1.41
H 0.55 -2.48 2.80
H 0.32 -3.39 0.73
H -1.46 -1.97 1.54

23
product, +5.8 kcal/mol relative to the reactant
C -0.17 1.53 -1.71
C -1.03 0.58 -0.91
C -2.47 1.03 -0.82
O -0.56 0.49 0.45
C 0.63 -0.15 0.61
O 0.56 -1.50 0.39
C 1.75 0.47 0.98
C 3.04 -0.22 1.26
Si -0.71 -2.40 0.93
H -0.20 2.52 -1.26
H 0.86 1.20 -1.74
H -0.54 1.60 -2.73
H -0.99 -0.42 -1.35
H -3.06 0.33 -0.23
H -2.52 2.01 -0.34
H -2.91 1.11 -1.81
H 1.68 1.54 1.07
H 3.39 0.01 2.27
H 3.82 0.10 0.57
H 2.93 -1.30 1.17
H -1.00 -2.10 2.35
H -0.28 -3.79 0.77
H -1.93 -2.17 0.13

Bond lengths, start to saddle to product (Å; atoms in order): C7–Si9 1.89, 2.21, 3.78; O6–Si9 3.60, 1.86, 1.66